Addition: 10 computed examples (electronic energies, gas phase; relative to separate molecules; closed-shell steps only)

(reaction energy, barrier; kJ/mol)
- O=C=C(O)N=O.OC(Br)=C=S → O=C(Br)C(=S)C(=O)/C(O)=[NH+]/[O-]: -263 ± 3, -15 ± 3
- C=C(C)N[SiH3].CNC=C=NN → C[NH2+]/C=C(/C/C(C)=N/[SiH3])[N-]N: -9 ± 3, 172 ± 3
- C/C(N)=C(\S)Br.C/N=C/CCl → CN(CCCl)C(C)(N)C(=S)Br: -36 ± 3, 96 ± 4
- CC1NC1(F)F.Clc1cc(Cl)sn1 → C[C@H]1N([C@]2(Cl)C=C(Cl)NS2)C1(F)F: 49 ± 4, 250 ± 4
- CCC1C=CC1.N=C/C=N\CS → CC[C@H]1CC[C@@H]1[C@@H](C=N)/N=C/S: -163 ± 4, 123 ± 4
- CC(=S)OCCl.CCC1NN1C → CCC1N(C)N1[SH+][C-](C)OCCl: 222 ± 4, 270 ± 9
- C=CSC(=S)Br.P[C@H]1C2=C[C@@H]21 → C=CS[C@@H](Br)S[C@H]1C2=C(P)[C@H]21: -67 ± 3, 49 ± 3
- C=C(C)NCC.C[C@H]1C=N[C@H]1F → CCNC(C)(C)[C@]1(C)C=N[C@H]1F: -75 ± 4, 231 ± 4
- C[C@H](O)[C@@H](N)S.N=CC=O → C[C@H](O)[C@@H](N)S[C@@H](O)C=N: -48 ± 3, 158 ± 3
- ClC(Cl)=C1CS1.OC/C=C\CF → FC/C=C\COC(Cl)(Cl)C1CS1: -125 ± 4, 226 ± 4